[4+2] cycloaddition, calculated (gas phase, no zero-point energy; relative to separate molecules; ±0.9 kcal/mol)

barrier in kcal/mol
- C=C(F)C(=C)Br.C=CC(=O)S → O=C(S)C1CCC(F)=C(Br)C1: 17
- C1SC2=C1NN2.C=C1CC=C1O → OC1=C2C[C@@H]1[C@]13CS[C@@]1(C2)NN3: 8
- N#C/N=C\S.N=C1C=NC=N1 → N=C1C2N=CN1C(/N=C\S)=N2: 27
- B1C=C=CN=C1.Clc1coc(Cl)n1 → ClC1=N[C@@]2(Cl)C3=CB[C@@H](N=C3)[C@H]2O1: 27
- B1C=C=CN=C1.Clc1coc(Cl)n1 → ClC1=N[C@@]2(Cl)O[C@@H]1[C@H]1N=CBC=C12: 9
- B1C=C=CN=C1.Clc1coc(Cl)n1 → ClC1=N[C@@]2(Cl)O[C@@H]1[C@H]1BC=C=CN12: 21